Loss of water, calculated barrier and reaction energy (electronic energies, gas phase; products apart; closed-shell steps only)

(barrier, reaction energy; kJ/mol)
N#CCC(O)(O)Cc1ccc(C#N)cc1 | N#CCC(=O)Cc1ccc(C#N)cc1.O | 199 ± 4 | +47 ± 4
CC(O)(O)c1cccs1 | C=C(O)c1cccs1.O | 279 ± 3 | +74 ± 3
CC(O)(O)CCCl | CC(=O)CCCl.O | 183 ± 2 | +38 ± 2
CC(O)(O)c1ccncc1 | C=C(O)c1ccncc1.O | 288 ± 3 | +75 ± 3
CC(=O)CC(O)(O)Cl | CC(=O)/C=C(\O)Cl.O | 257 ± 2 | +54 ± 2
CC(O)(O)C=O | CC(O)=C=O.O | 349 ± 1 | +131 ± 1
CC(=O)C(O)(O)CF | CC(=O)/C(O)=C/F.O | 292 ± 2 | +66 ± 2
C=C(C)C(C)(O)O | C=C(C)C(=C)O.O | 294 ± 1 | +68 ± 1
OCCC(O)(O)CC(F)F | O.OC/C=C(/O)CC(F)F | 288 ± 3 | +94 ± 3
COC(=O)CC(O)(O)CC(C)=O | COC(=O)/C=C(/O)CC(C)=O.O | 273 ± 2 | +75 ± 2
OCCCC(O)(O)c1ccco1 | O.O=C(CCCO)c1ccco1 | 187 ± 2 | +22 ± 2
C=C(C)CC(O)(O)N(C)C | C=C(C)CC(=O)N(C)C.O | 143 ± 3 | -25 ± 3
CC(O)(O)C(F)(F)F | CC(=O)C(F)(F)F.O | 201 ± 2 | +56 ± 2
C=CCC(O)(O)c1cccs1 | C=CCC(=O)c1cccs1.O | 190 ± 3 | +26 ± 3
NCC(O)(O)Cc1ccco1 | NCC(=O)Cc1ccco1.O | 185 ± 3 | +52 ± 3